Loss of ethane, calculated barrier and reaction energy (electronic energies, gas phase; products apart, ions in contact; closed-shell steps only; machine-learned potential)

barrier, reaction energy in kJ/mol
CC[C@@]1(O)CN=CB(C)[C@@H]1C | CB1C=NCC(=O)C1C.CC | 365 ± 3 | 36 ± 3
CCC(N)CC#COC | CC.COC#CCC=N | 442 ± 3 | 79 ± 3
CCC=[SH+] | C#[S+].CC | 286 ± 1 | 160 ± 1
C=NC(N)(F)CC | C=NC(=N)F.CC | 443 ± 2 | 88 ± 2
CCC(S)(CC(C)C)SO | CC.CC(C)CC(=S)SO | 306 ± 3 | 16 ± 3
CCC(C)(S)C(Cl)=C=O | CC.CC1=C(Cl)C(=O)S1 | 295 ± 3 | 22 ± 3
CCC(C)(S)C(Cl)=C=O | CC.CC(=S)C(Cl)=C=O | 337 ± 3 | 54 ± 3
C=C=CC(C)(CC)NC | C=C=C/C(C)=N\C.CC | 437 ± 3 | 51 ± 3
C=C=CC(C)(CC)NC | C=C=C/C(C)=N/C.CC | 424 ± 3 | 49 ± 3
C/C=C/CC(O)CC | C/C=C/CC=O.CC | 387 ± 1 | 66 ± 1
CCC(C)(C)C[OH2+] | CC.C[C+](C)CO | 155 ± 1 | 104 ± 1
C#CC(=C)[Si](C)(N)CC | C#CC(=C)[Si](C)=N.CC | 331 ± 3 | 207 ± 3